Calculated reaction path (gas phase, electronic energies; ±3 kJ/mol)

C#C[C@H]1C[C@H](/C=N\S)C1 → C#C[C@H]1C[C@H](/C=[NH+]\[S-])C1 ([1,2] hydrogen shift)

18
reactant, positions in Å
C -0.078 2.953 -1.767
C -0.246 1.762 -1.675
C -0.444 0.328 -1.531
C -1.421 -0.037 -0.378
C -0.208 -0.238 0.551
C -0.218 -1.385 1.501
N 0.686 -1.680 2.356
S 2.033 -0.637 2.425
C 0.687 -0.360 -0.716
H 0.070 4.001 -1.859
H -0.666 -0.113 -2.500
H -2.157 0.711 -0.101
H -1.916 -0.987 -0.583
H 0.037 0.682 1.086
H -1.062 -2.071 1.468
H 2.605 -1.281 3.445
H 1.656 0.130 -0.697
H 0.805 -1.401 -1.015

18
transition state, 200 kJ/mol above the reactant
C -0.147 2.913 -1.803
C -0.288 1.720 -1.700
C -0.452 0.283 -1.535
C -1.379 -0.083 -0.341
C -0.126 -0.223 0.545
C -0.064 -1.324 1.530
N 0.794 -1.365 2.481
S 2.119 -0.199 2.676
C 0.720 -0.370 -0.751
H -0.021 3.963 -1.904
H -0.701 -0.174 -2.490
H -2.128 0.648 -0.052
H -1.851 -1.052 -0.511
H 0.130 0.719 1.037
H -0.765 -2.154 1.474
H 1.802 -1.641 3.155
H 1.683 0.130 -0.772
H 0.836 -1.416 -1.033

18
product, 15 kJ/mol relative to the reactant
C -0.367 2.929 -1.869
C -0.383 1.733 -1.716
C -0.402 0.293 -1.501
C -1.321 -0.134 -0.323
C -0.083 -0.167 0.593
C 0.027 -1.265 1.569
N 1.063 -1.367 2.353
S 2.409 -0.363 2.440
C 0.815 -0.218 -0.677
H -0.350 3.980 -2.012
H -0.579 -0.219 -2.445
H -2.127 0.545 -0.057
H -1.721 -1.133 -0.493
H 0.084 0.785 1.104
H -0.735 -2.027 1.663
H 1.059 -2.153 2.992
H 1.707 0.397 -0.665
H 1.070 -1.241 -0.949

Changing bonds at start, saddle and product (Å; atoms numbered as listed): S8–H16 1.33, 1.55, 2.31; N7–H16 2.24, 1.24, 1.01